Calculated reactions, lowest barriers found (gas phase, no zero-point energy; reactants and products apart; closed-shell steps only)

reaction, barrier, reaction energy (kcal/mol)
CC1(C)OC1S.S=C1C2=C(B2)ON1Cl>>CC1(C)O[C@@H]1SS[C@H]1C2=C(B2)ON1Cl  33.8 ± 1.1  -23.4 ± 1.0
C=C(CCOCC)C(=N)CC>>C=C(C#N)CCOCC.CC  105.5 ± 0.8  +6.6 ± 0.8
ClC12OCN1S2>>C=NSC(=O)Cl  25.4 ± 0.4  -41.6 ± 0.4
ClC12OCN1S2>>O=CNC(=S)Cl  50.8 ± 0.5  -55.7 ± 0.4
C[C@@H]1O[C@H]1[C@H](O)S>>C[C@@H]1O[C@H]1C=S.O  41.9 ± 0.5  +13.2 ± 0.5
C[C@@H]1O[C@H]1[C@H](O)S>>C[C@@H]1O[C@H]1C=O.S  49.8 ± 0.5  +13.3 ± 0.5
C=CC1(C)OC(=O)C1=C(C)C>>C=CC(C)=C=C(C)C.O=C=O  42.5 ± 0.5  -0.1 ± 0.5
C=CC1(C)OC(=O)C1=C(C)C>>CC(C)=C=C1OCC=C(C)O1  71.8 ± 0.5  +35.5 ± 0.4
O=NC(=O)OC1=C(O)C1>>O=C=NOC1(O)CC1=O  26.7 ± 2.1  -30.9 ± 2.1
O=NC(=O)OC1=C(O)C1>>CC(=C=O)OC(=O)N=O  61.2 ± 2.1  -40.2 ± 2.1
CC(=N)N(C1=CC1)C1CC1>>C1CC1=NC1CC1.CC#N  42.5 ± 0.7  -5.9 ± 0.7
CC(=N)N(C1=CC1)C1CC1>>C=C([NH-])[N+](=C1CC1)C1CC1  58.9 ± 0.7  +36.4 ± 0.7
CC(=N)N(C1=CC1)C1CC1>>C1=CC1.CC(=N)N=C1CC1  79.2 ± 0.7  +36.5 ± 0.7
C1=NC2ON2C1>>O=C1N=CCN1  39.2 ± 2.1  -68.0 ± 0.4
C1=NC2ON2C1>>OC1N=CC=N1  50.7 ± 0.5  -45.1 ± 0.4
C1=NC2ON2C1>>C1=NCC=NO1  56.6 ± 0.4  -15.4 ± 0.4
C1=NC2ON2C1>>C1=NC2CN1O2  58.6 ± 0.5  +26.2 ± 0.4
C=C(CC=S)C(=O)C#CC>>CC#CC1=C2CSC(C2)O1  40.7 ± 0.7  +30.7 ± 0.7
C=C(CC=S)C(=O)C#CC>>C=C(/C=C/[S-])C(=[OH+])C#CC  44.3 ± 2.1  +39.3 ± 2.1
C=C(CC=S)C(=O)C#CC>>CC#C/C([O-])=C(\C)CC#[S+]  58.6 ± 0.7  +39.9 ± 0.7
C=C(CC=S)C(=O)C#CC>>C=C=C=C(O)C(=C)CC=S  61.3 ± 0.7  +17.0 ± 0.7
C=C(CC=S)C(=O)C#CC>>C=C=C1C(=O)C1(C)CC=S  63.1 ± 0.7  +31.4 ± 0.7
C=C(CC=S)C(=O)C#CC>>C#CCC=S.CC=C=C=O  72.3 ± 0.7  +47.2 ± 0.7
C=C(CC=S)C(=O)C#CC>>C=C1CC(=S)C(C)=C=C1O  81.1 ± 2.1  +9.2 ± 0.7
C/N=C1/CC=CS1>>C[N-]C1=CCC=[S+]1  59.5 ± 0.5  +51.1 ± 2.1
C/N=C1/CC=CS1>>C/N=C/C=C\C=S  65.3 ± 0.5  +21.8 ± 0.5
C/N=C1/CC=CS1>>CNc1cccs1  66.8 ± 0.5  -6.8 ± 0.5
C/N=C1/CC=CS1>>C=N[C@@]12C[C@@H]1CS2  84.4 ± 0.6  +33.0 ± 0.5
CN(NC(N)=O)C(C)(O)Br>>CN(/N=C(\N)O)C(C)(O)Br  47.7 ± 0.7  +12.9 ± 0.7
CN(NC(N)=O)C(C)(O)Br>>CN([NH2+]C(=N)[O-])C(C)(O)Br  50.5 ± 0.7  +30.5 ± 0.7
CN(NC(N)=O)C(C)(O)Br>>CN(/N=C(/[NH3+])[O-])C(C)(O)Br  57.4 ± 0.7  +37.0 ± 0.7
CN(NC(N)=O)C(C)(O)Br>>CN(NC(=N)O)C(C)(O)Br  58.1 ± 0.7  +14.8 ± 0.7
CC/N=C(\C#N)ON>>CCN=C=C=N.N=O  77.2 ± 0.6  +76.2 ± 0.6
CC/N=C(\C#N)ON>>C=NC(=C=NC)ON  86.2 ± 2.1  +44.2 ± 0.6
CC/N=C(\C#N)ON>>CC/N=C1/ONC1=N  90.1 ± 0.6  +12.7 ± 0.6